Easiest reactions found, calculated (gas phase, electronic energies; closed-shell steps only; from a machine-learned potential)

Reactions of COC(=O)C(N)c1ccccc1

| product | barrier (eV) | reaction energy (eV) |
|---|---|---|
| COC(=O)[C@H]1N[C@]12C=CC=CC2 | 3.80 ± 0.09 | 1.78 ± 0.04 |